Computed reactions and their energies (gas phase, electronic energies; products apart; closed-shell steps only; machine-learned potential, ±2 kJ/mol)

**C=CCS/C=C\S(C)=O**

| product | reaction energy (kJ/mol) |
|---|---|
| C=CCO[S+](C)/C=C\[S-] | +80 |


**C=CSC(C=C)CC**

| product | reaction energy (kJ/mol) |
|---|---|
| CC/C=C/CCC=S | -11 |
| C/C=C/CC.C=C=S | +86 |
| C=C/C=C/C.CC=S | +68 |
| C=C=CCC.CC=S | +131 |
| C=C.C=CS/C=C\C | +105 |
| CCC1=CCCCS1 | -106 |